Calculated reaction energies (gas phase, electronic energies; reactants and products apart; closed-shell steps only; from a machine-learned potential, ±0.5 kcal/mol)

CCC(=CBr)CC
  CCC1(CBr)CC1   energy change +4.8 kcal/mol
  CC/C=C(/Br)CC   energy change 0.0 kcal/mol

CCN1CC(=O)C1
  C=C=O.C=NCC   energy change +15.0 kcal/mol
  CCN1C[C@@H]2O[C@@H]21   energy change +26.9 kcal/mol
  CCN1C=C(O)C1   energy change +17.3 kcal/mol
  OC12CCN(C1)C2   energy change +6.4 kcal/mol

CC1(F)CP1O.CCC=C=N
  CC[C@@H]1C(=N)P(O)C[C@@]1(C)F   energy change -56.4 kcal/mol
  CC/C=C(\N)OP1CC1(C)F   energy change -22.7 kcal/mol

C/C=C\C(F)Cl.FC1SC1=C=S
  C[C@@H]1[C@H]([C@@H](F)Cl)S[C][C@@]12S[C@H]2F   energy change -16.7 kcal/mol
  C=C[C@@H](S/C=C1/S[C@@H]1F)[C@H](F)Cl   energy change -23.7 kcal/mol
  C[C@@H]1[C@H]([C@H](F)Cl)[C@]12C(=S)S[C@@H]2F   energy change -47.7 kcal/mol